Reactions found by calculation (electronic energies, gas phase; products apart; closed-shell steps only; from a machine-learned potential, ±3 kJ/mol)

reactant: C[C@@]12N=C1C[C@@:2]([CH3:1])([F:3])C2=O
product: CC12N=C1C[C:2](=[CH2:1])C2=O.[FH:3]
bonds: broken C1–H4, C2–F3; formed F3–H4
barrier: 261 kJ/mol
reaction energy: +60 kJ/mol

reactant: C[C@@]12N=C1[CH2:3][C@@:1](C)([F:2])C2=O
product: CC12N=C1[CH:3]=[C:1](C)C2=O.[FH:2]
bonds: broken C1–F2, C3–H4; formed F2–H4
barrier: 267 kJ/mol
reaction energy: +77 kJ/mol